Retro-[4+2] cycloaddition: 6 computed examples (electronic energies, gas phase; products apart; closed-shell steps only; ±0.6 kcal/mol)

reaction energy, barrier in kcal/mol
- CC1=C(F)CCNO1 → C=C(F)C(C)=O.C=N: -11.0, 24.6
- ClC1=COCCO1 → C=C.O=CC(=O)Cl: 7.0, 48.5
- CC1(CN)CN=NCS1 → C=NN=C.CC(=S)CN: 29.7, 51.3
- C[C@@H]1CC(F)=N[C@H](CN)O1 → C=C(F)/N=C/CN.CC=O: 37.0, 53.3
- CC1(C)CCOC=N1 → C=C.CC(C)=NC=O: 28.4, 53.6
- CC1ON=CCC1(F)F → C=CN=O.CC=C(F)F: 55.6, 75.6